Calculated reaction energies (gas phase, no zero-point energy; reactants and products apart; closed-shell steps only)

**CC[C@H]1O[C@@H](C)N=C1F**
→ C=C/N=C(/F)C(O)CC: reaction energy 16.9 ± 0.6 kcal/mol
→ C/C=N/C(F)C(=O)CC: reaction energy 6.5 ± 0.6 kcal/mol
→ C/C=C\C(F)=N/C(C)O: reaction energy 12.3 ± 0.6 kcal/mol
→ CC/C=C(/F)NC(C)=O: reaction energy -4.7 ± 0.6 kcal/mol
→ C/C=N/C(F)=C(\O)CC: reaction energy 17.6 ± 0.6 kcal/mol

* * *

**O=c1cc(C(F)(F)F)cc[nH]1**
→ Oc1cc(C(F)(F)F)ccn1: reaction energy -0.5 ± 0.8 kcal/mol
→ O=C1CC(C(F)(F)F)=CC=N1: reaction energy 23.7 ± 0.8 kcal/mol

* * *

**CN/C(C)=C(F)/C=N\S**
→ CNC(C)/C(F)=C\N=S: reaction energy 15.7 ± 2.1 kcal/mol
→ CNC1(C)C(F)=CN1S: reaction energy 22.9 ± 0.6 kcal/mol
→ C=C(NC)/C(F)=C\NS: reaction energy 7.3 ± 0.6 kcal/mol
→ CN/C(C)=C(F)/C=[NH+]\[S-]: reaction energy 4.8 ± 0.6 kcal/mol
→ C/N=C(C)/C(F)=C/NS: reaction energy 2.9 ± 0.6 kcal/mol

* * *

**C=CC1(CC)C=N1**
→ C=CC(C#N)CC: reaction energy -41.0 ± 0.5 kcal/mol
→ [C-]#[N+]C(C=C)CC: reaction energy -18.9 ± 0.5 kcal/mol
→ [CH]/N=C(\C=C)CC: reaction energy 6.1 ± 0.5 kcal/mol

* * *

**C#CC(=C)C1=NCC1**
→ C#CC(=C)C(=C)N=C: reaction energy -2.5 ± 0.6 kcal/mol
→ C=C1C(=C)C12CC=N2: reaction energy 20.2 ± 0.6 kcal/mol
→ C#C/C(C)=C1\CC=N1: reaction energy -0.2 ± 0.6 kcal/mol

* * *

**C/N=C(/C)NS.NSC1=CCN1**
→ CNC(C)(NS)NSC1=CCN1: reaction energy -10.0 ± 0.8 kcal/mol

* * *

**C1CSSCO1.C=C(Cl)C#CC**
→ CC#C[C@](C)(Cl)[C@H]1COCSS1: reaction energy -23.6 ± 0.8 kcal/mol

* * *

**CNC(C#N)C(N)(O)O**
→ CNC(C#N)C(N)=O.O: reaction energy 1.4 ± 0.6 kcal/mol
→ CNC(C#N)C(=O)O.N: reaction energy 5.0 ± 0.6 kcal/mol
→ CNC=C=N.NC(=O)O: reaction energy 23.7 ± 0.6 kcal/mol
→ CN/C(C#N)=C(/N)O.O: reaction energy 18.1 ± 0.6 kcal/mol
→ CNC(C#N)C(=N)O.O: reaction energy 13.9 ± 0.6 kcal/mol
→ CNC1C(=N)NC1(O)O: reaction energy 14.0 ± 0.6 kcal/mol

* * *

**C#CON(CN)C(=O)N=C=C**
→ C=C=NC(=O)/N=C\N.C=C=O: reaction energy -69.6 ± 0.8 kcal/mol
→ C=C=NC(=O)/N=C/N.C=C=O: reaction energy -68.4 ± 0.8 kcal/mol
→ C=C=NC(=O)N(C=C=O)CN: reaction energy -70.3 ± 0.8 kcal/mol
→ C#CO/N=C(/O)N=C=C.C=N: reaction energy 32.4 ± 0.8 kcal/mol

* * *

**CC(=O)C(C)(O)F**
→ C[C@@]1(F)O[C@]1(C)O: reaction energy 19.0 ± 0.5 kcal/mol
→ CC(=O)C(C)=O.F: reaction energy 11.5 ± 0.5 kcal/mol
→ C=C(O)C(C)=O.F: reaction energy 15.4 ± 0.5 kcal/mol
→ C=C(O)C(C)(O)F: reaction energy 11.7 ± 0.5 kcal/mol
→ C=C(F)C(C)=O.O: reaction energy 24.4 ± 0.5 kcal/mol
→ C.CC(=O)C(=O)F: reaction energy 11.9 ± 0.5 kcal/mol

* * *

**CCNNCC**
→ CC=N.CCN: reaction energy -9.1 ± 0.4 kcal/mol
→ C.C=[NH+][N-]CC: reaction energy 31.3 ± 0.4 kcal/mol
→ C.C=NNCC: reaction energy 9.5 ± 0.4 kcal/mol

* * *

**CNBC/C(C)=C/CS**
→ C=CC(=C)CBNC.S: reaction energy 17.4 ± 0.6 kcal/mol
→ CNBC[C@H](C)[C@H]1CS1: reaction energy -2.2 ± 0.6 kcal/mol
→ C=C/C(C)=C\BNC.S: reaction energy 14.8 ± 0.6 kcal/mol
→ BNC.C=C(C)C1CS1: reaction energy 28.9 ± 0.6 kcal/mol
→ C[C@H]1CBN(C)[C@@H]1CS: reaction energy -11.3 ± 0.6 kcal/mol